Lowest calculated barriers found (gas phase, electronic energies; relative to separate molecules; machine-learned potential)

{
 "reactant": "N=CCCBr.NC(=S)CCl",
 "reactions_kcal_mol": [
  {
   "product": "NC(S)(CCl)N/C=C/CBr",
   "barrier": 34.4,
   "reaction_energy": 0.0,
   "error": 0.7,
   "type": "addition"
  }
 ]
}
{
 "reactant": "N=C(O)N=S.OC#CCF",
 "reactions_kcal_mol": [
  {
   "product": "N/C(O)=N\\SOC#CCF",
   "barrier": -1.9,
   "reaction_energy": -34.6,
   "error": 2.1,
   "type": "addition"
  },
  {
   "product": "N=C(O)N(S)C(=C=O)CF",
   "barrier": 9.9,
   "reaction_energy": -64.8,
   "error": 2.1,
   "type": "addition"
  }
 ]
}